Partners for c1ccc(-c2ccco2)nc1: lowest calculated barriers found (gas phase, no zero-point energy; reactants and products apart; from a machine-learned potential, ±4 kJ/mol)

| partner | products | barrier (kJ/mol) | reaction energy (kJ/mol) |
|---|---|---|---|
| isoprene | C=C[C@]1(C)C[C@@H]2C=C[C@@]1(c1ccccn1)O2 | 106 | -25 |
| performic acid | C1=C[C@H]2O[C@H]2N=C1c1ccco1.O=CO | 127 | -94 |
| formic acid | O=COC1C=C(c2ccccn2)OC1 | 168 | +8 |
| methanethiol | CS[C@H]1C=C[C@H](c2ccccn2)O1 | 179 | -5 |
| pyrrole | C1=C[C@H]2[C@@H](N1)[C@H]1C=C[C@]2(c2ccco2)N=C1 | 180 | +91 |
| vinyl alcohol | O[C@H]1C[C@@H]2C=CC=NC2=C2OC=C[C@@H]21 | 183 | +39 |